Calculated reactions (gas phase, electronic energies; ±0.03 eV)

Start: N=C1C[C@H](Cl)[C@H](N)NS1
* N=C1C[C@H](Cl)[C@H]([NH3+])[N-]S1, activation energy 2.34 eV  ([1,3] hydrogen shift)
* Cl.N=C1C=CC(N)NS1, activation energy 2.64 eV  (loss of hydrogen chloride)
* N=C(N)C(Cl)CC(N)=S, activation energy 3.13 eV
* N[C@@]12C[C@H](Cl)[C@@H](NS1)N2, activation energy 3.21 eV
* N[C@H]1[C@@H](Cl)C[C@]2(N)SN12, activation energy 3.26 eV